Calculated reactions (gas phase, electronic energies; from a machine-learned potential, ±0.5 kcal/mol)

# C=NC(O)C#CC
→ C#N.CC=C=CO: activation energy 43 kcal/mol  (loss of hydrogen cyanide)
→ C=N.CC#CC=O: activation energy 46 kcal/mol
→ C=C=C1C(O)N1C: activation energy 64 kcal/mol
→ CC#C/C=N\CO: activation energy 67 kcal/mol  ([1,3] shift of a group)
→ C=C=C=CN=C.O: activation energy 69 kcal/mol  (loss of water)
→ CC1=CC(O)=NC1: activation energy 69 kcal/mol
→ C#CC.C=NC=O: activation energy 78 kcal/mol
# C=C1C[C@@](C)(O)[C@@H]1CN
→ C=C(C)C(CN)C(C)=O: activation energy 48 kcal/mol
→ CC(=O)C/C(C)=C\CN: activation energy 49 kcal/mol
→ C=N.CC1=CC(C)(O)C1: activation energy 55 kcal/mol
→ C=C1CC(=C)C1CN.O: activation energy 75 kcal/mol  (loss of water)